Calculated relative energies of isomers, eV (electronic energies, gas phase; best shapes found; ±0.02 eV)

| isomer | energy |
|---|---|
| C=C(C(C)=O)c1ccc(OC)cc1 | 0.00 |
| COc1ccc(/C(C)=C/C=O)cc1 | 0.09 |
| C=C(CC=O)c1ccc(OC)cc1 | 0.27 |
| C=C(c1ccc(OC)cc1)C1CO1 | 1.25 |